Loss of ammonia, calculated (electronic energies, gas phase; products apart; closed-shell steps only)

barrier, reaction energy in kcal/mol
- C=C(C(N)O)N1CCO1 → C=C(C=O)N1CCO1.N: 40.3 ± 0.6, 8.4 ± 0.6
- NCC(=O)C(F)CNN → N.N=CC(F)C(=O)CN: 65.5 ± 0.7, -9.2 ± 0.6
- NC1CCC(=O)C1 → N.O=C1CC=CC1: 73.7 ± 0.5, 15.6 ± 0.5
- C[C@@H]1CC[C@H]1NN → CC1CCC1=N.N: 74.6 ± 0.6, -14.1 ± 0.5
- C=C(NSN)C(C)OC → C=C(N=S)C(C)OC.N: 52.0 ± 0.6, 30.4 ± 2.1
- CC/C(CN)=C(\C)CN → C=C(CC)/C(C)=C\N.N: 59.4 ± 0.6, 6.1 ± 0.6
- CO[C@@]1(N)NNCC[C@]1(C)N → C=C1CCNNC1(N)OC.N: 72.8 ± 0.8, 19.0 ± 0.8
- COC[C@@H](N)[C@H](C)Cl → COC/C=C(/C)Cl.N: 69.3 ± 0.6, 16.4 ± 0.6
- C=C=CSCC(C)(N)CO → C=C=CSCC(=C)CO.N: 84.0 ± 0.7, 20.6 ± 0.7
- NN1CCCC1P → N.PC1CCC=N1: 61.6 ± 2.1, -14.4 ± 0.5